Calculated barriers (gas phase, no zero-point energy; relative to separate molecules; closed-shell steps only)

CP(Cl)OC1[BH2-][S+]1C
→ CSBCOP(C)Cl: activation energy 24.0 ± 0.6 kcal/mol
→ C=POC1[BH2-][S+]1C.Cl: activation energy 57.7 ± 0.6 kcal/mol  (loss of hydrogen chloride)

---

NC#CCS.NC(F)N=O
→ NC#CCS[NH+]([O-])C(N)F: activation energy 17.8 ± 0.7 kcal/mol  (addition)

---

CC(F)ON(C)C(C)C
→ C=CON(C)C(C)C.F: activation energy 52.8 ± 0.6 kcal/mol  (loss of hydrogen fluoride)
→ C=NC(C)C.CC(O)F: activation energy 55.9 ± 0.6 kcal/mol
→ CC(O)F.CN=C(C)C: activation energy 58.0 ± 0.6 kcal/mol

---

CCC(=O)C(=S)OC
→ C/C=C1/OC1(S)OC: activation energy 58.0 ± 0.6 kcal/mol
→ C=O.CCC(=O)C=S: activation energy 78.4 ± 0.6 kcal/mol  (loss of formaldehyde)
→ C=O.CCC(O)=C=S: activation energy 79.3 ± 0.6 kcal/mol  (loss of formaldehyde)

---

C=C1[C@H]2P[C@](C)(Cl)N[C@@]12C
→ C=C1[C@H]2P=C(C)N[C@@]12C.Cl: activation energy 15.1 ± 0.7 kcal/mol  (loss of hydrogen chloride)
→ C=C1[C@H]2PC(C)=N[C@@]12C.Cl: activation energy 16.5 ± 0.7 kcal/mol  (loss of hydrogen chloride)
→ C=C[C@@]1(C)C=P[C@](C)(Cl)N1: activation energy 43.3 ± 0.7 kcal/mol
→ C[C@@]12[C@H]3P[C@](C)(Cl)N1[C@]32C: activation energy 79.2 ± 0.7 kcal/mol

---

CC(=N/O)/[NH+]=C(/C)O
→ Cc1noc(C)[nH+]1.O: activation energy 44.0 ± 0.6 kcal/mol  (loss of water)
→ CC(=O)/[NH+]=C(/C)NO: activation energy 51.1 ± 0.6 kcal/mol
→ C=C(O)N/C(C)=N\[OH2+]: activation energy 80.9 ± 0.6 kcal/mol

---

CCCN=C=S.NC(CF)NS
→ CCCN(C=S)SNC(N)CF: activation energy 48.1 ± 0.8 kcal/mol  (addition)

---

FC1CCCCC1=C=S
→ F.S=C=C1C=CCCC1: activation energy 55.7 ± 0.6 kcal/mol  (loss of hydrogen fluoride)
→ C=CCC(F)C(=C)C=S: activation energy 74.4 ± 0.6 kcal/mol
→ F[C@H]1CC[C@H]2C[C@]21C=S: activation energy 76.0 ± 0.7 kcal/mol

---

C#CC(F)(CC=O)C(=O)OC
→ C#C[C@]1(F)C=CO[C@@]1(O)OC: activation energy 46.2 ± 0.8 kcal/mol
→ C=COC=C=C(F)C(=O)OC: activation energy 51.0 ± 0.8 kcal/mol  ([3,3] sigmatropic shift)
→ C=C=C(F)C(=O)OC.C=C=O: activation energy 63.7 ± 0.8 kcal/mol  (loss of ketene)
→ COC(=O)C1(F)C=COC=C1: activation energy 77.2 ± 0.8 kcal/mol
→ COC1(F)OC=C=C1CC=O: activation energy 78.2 ± 0.8 kcal/mol
→ C=C1[C@H](C=O)[C@@]1(F)C(=O)OC: activation energy 89.6 ± 0.8 kcal/mol

---

NC[C@H](Cl)[C@]1(O)NCS1
→ NCC(Cl)C(=O)NCS: activation energy 27.5 ± 0.6 kcal/mol
→ C=[NH+][C@](O)([S-])[C@@H](Cl)CN: activation energy 35.1 ± 0.6 kcal/mol  (ring opening)
→ NCSC(=O)C(Cl)CN: activation energy 36.6 ± 0.7 kcal/mol
→ NCC(Cl)C1=NCS1.O: activation energy 53.0 ± 0.6 kcal/mol  (loss of water)

---

C=C=C(CC=N)CCN
→ C#N.C=CC(=C)CCN: activation energy 39.1 ± 0.6 kcal/mol  (loss of hydrogen cyanide)
→ C=CC(=C)CC=N.C=N: activation energy 49.0 ± 0.6 kcal/mol
→ C=C=C(C=C)CC=N.N: activation energy 63.9 ± 0.6 kcal/mol  (loss of ammonia)
→ C=C(C=N)C(=C)CCN: activation energy 67.8 ± 0.6 kcal/mol  ([1,3] shift of a group)
→ C=C=C(C)CC=N.C=N: activation energy 105.2 ± 0.6 kcal/mol
→ N=CCC1=CCNCC1: activation energy 108.4 ± 0.6 kcal/mol

---

CN=C=NCCN
→ C=CN.CNC#N: activation energy 52.1 ± 0.5 kcal/mol
→ CN=C1NCCN1: activation energy 61.5 ± 0.5 kcal/mol
→ C=N.C=N/C=N/C: activation energy 61.6 ± 0.5 kcal/mol
→ C=N.C=N/C=N\C: activation energy 64.1 ± 0.5 kcal/mol
→ C=CN=C=NC.N: activation energy 68.0 ± 0.5 kcal/mol  (loss of ammonia)
→ CN1N=C1CCN: activation energy 75.5 ± 2.1 kcal/mol
→ C=CN.CN=C=N: activation energy 77.3 ± 0.5 kcal/mol
→ C=N.CN=C=NC: activation energy 107.3 ± 0.5 kcal/mol